Partners for CC(=O)/C=C/c1ccncc1: lowest computed barriers found (electronic energies, gas phase; relative to separate molecules; closed-shell steps only; from a machine-learned potential, ±4 kJ/mol)

| partner | products | barrier (kJ/mol) | reaction energy (kJ/mol) |
|---|---|---|---|
| nitrone | CC(=O)[C@H]1CN(C)O[C@@H]1c1ccncc1 | 31 | -117 |
| hydroxyborane | CC(/C=C/c1ccncc1)OBO | 46 | -203 |
| formonitrile oxide | CC1(/C=C/c2ccncc2)OC=NO1 | 68 | -136 |
| hydrogen fluoride | C/C(O)=C/C(F)c1ccncc1 | 89 | 1 |
| hydrogen chloride | CC(O)(Cl)/C=C/c1ccncc1 | 91 | -24 |
| hydroxylamine | CC(=O)CC(ON)c1ccncc1 | 192 | -60 |